Easiest reactions found, calculated (gas phase, no zero-point energy; products apart; closed-shell steps only; ±2 kJ/mol)

# N[C@@H]([SiH3])C(N)(N)[C@H](S)CBr

| product | barrier (kJ/mol) | reaction energy (kJ/mol) |
|---|---|---|
| N.N=C([C@H](S)CBr)[C@@H](N)[SiH3] | 233 | 42 |
| N[SiH2]CC(N)(N)C(S)CBr | 291 | -139 |
| CBr.NC([SiH3])C(N)(N)C=S | 340 | 97 |

# C[C@@H]1[C@@H](Br)C[C@@]1(O)S

| product | barrier (kJ/mol) | reaction energy (kJ/mol) |
|---|---|---|
| C[C@H]1C(=O)C[C@@H]1Br.S | 208 | 43 |
| Br.C/C=C/CC(=O)S | 225 | 8 |
| Br.CC1=CCC1(O)S | 244 | 100 |
| CCC(Br)CC(O)=S | 254 | -71 |
| Br.C[C@@H]1C=C[C@@]1(O)S | 255 | 115 |
| C[C@H](Br)[C@@H](C)C(O)=S | 260 | -75 |

# C=C(C)/C(N)=C/CC

| product | barrier (kJ/mol) | reaction energy (kJ/mol) |
|---|---|---|
| CCC1CC(C)=C1N | 178 | 26 |
| C/C=C/C(N)=C(C)C | 290 | -4 |
| C.C=CC(=N)C(=C)C | 290 | 76 |